Easiest computed reactions found for ClCCBr, by partner (electronic energies, gas phase; reactants and products apart; closed-shell steps only; machine-learned potential)

phosphoric acid: Cl.O=P(O)(O)OCCBr, barrier 179 ± 3 kJ/mol, ΔE 20 ± 3 kJ/mol
N,N-dimethylvinylamine: C=CCl.CC(Br)N(C)C, barrier 185 ± 3 kJ/mol, ΔE -11 ± 3 kJ/mol
hydrogen fluoride: Cl.FCCBr, barrier 204 ± 2 kJ/mol, ΔE 27 ± 1 kJ/mol
isoprene: CC(C)=CCC(Cl)CBr, barrier 216 ± 9 kJ/mol, ΔE -97 ± 3 kJ/mol
boron trifluoride: FB(F)Cl.FCCBr, barrier 249 ± 3 kJ/mol, ΔE 91 ± 2 kJ/mol